Computed activation energies (gas phase, no zero-point energy; relative to separate molecules; ±0.6 kcal/mol)

**C=C(C#N)CN.OCOC1=NOO1**

| product | barrier (kcal/mol) | kind |
|---|---|---|
| C=C(C#N)C=[NH2+].[O-]/C(=N\O)OCO | 19.6 |  |

---

**NC(=O)[SiH2]CC(=O)[SiH3]**

| product | barrier (kcal/mol) | kind |
|---|---|---|
| C=C([SiH3])O[SiH2]C(N)=O | 28.7 | [1,3] shift of a group |
| [NH2+]=C(O)[SiH2]/C=C(\[O-])[SiH3] | 31.8 | [1,4] hydrogen shift |
| N=C(O)[SiH2]CC(=O)[SiH3] | 47.0 | [1,3] hydrogen shift |
| N=C1OC(O)([SiH3])C[SiH2]1 | 48.5 |  |
| N/C(O)=[SiH]\CC(=O)[SiH3] | 49.5 | [1,3] hydrogen shift |
| O=C1NC(O)([SiH3])C[SiH2]1 | 55.6 |  |

---

**C[C@H]1CNC[C@H]1C=S**

| product | barrier (kcal/mol) | kind |
|---|---|---|
| C=CCNC/C=C\S | 42.3 |  |
| C[C@H]1CN[C@H]2SC[C@@H]12 | 44.6 |  |
| C/C=C/NC/C=C\S | 48.3 |  |
| CC1C[NH2+]C/C1=C\[S-] | 52.1 | hydrogen shift |
| C[C@]12C[NH2+]C[C@H]1[C@@H]2[S-] | 72.4 |  |